Isomers by computed energy, kJ/mol (electronic energies, gas phase; best shapes found; machine-learned potential, ±1.8 kJ/mol)

isomer,energy
C[C@@H]1C[C@@H](C=O)CC(=O)O1,0
CC(=O)CC(C=O)CC=O,63
C[C@@]1(O)C[C@H](C=O)C=CO1,64
CC(=O)CC1=COC(O)C1,67
CC(=O)C[C@@H]1C=CO[C@@H]1O,70
CC1(O)CC(CC=O)=CO1,78
C=C1C[C@@H](CC=O)[C@@H](O)O1,79
CC(=O)CC(C=O)/C=C/O,95
C=C(O)CC(C=O)CC=O,116

isomer,energy
CC(Cl)CC=O,0
CC(Cl)/C=C\O,31
CC(Cl)/C=C/O,34